Calculated reaction energies (gas phase, electronic energies; relative to separate molecules; ±0.6 kcal/mol)

**CS.NC(=O)C1CN1**

| product | reaction energy (kcal/mol) | kind |
|---|---|---|
| CS[C@@](N)(O)[C@@H]1CN1 | 5.7 | addition |
| N[C@@](O)(CS)[C@H]1CN1 | -1.2 | addition |